Computed reactions, easiest found (gas phase, no zero-point energy; products apart; closed-shell steps only; machine-learned potential)

**CO/C(C)=C(\C)OC1CC1**
1. C1=CC1.COC(C)C(C)=O; barrier 60 ± 1 kcal/mol; reaction energy 29 ± 1 kcal/mol

---

**O=C(Br)C1=C(O)CC1**
1. O=C1CC/C1=C(/O)Br; barrier 15 ± 1 kcal/mol; reaction energy 8 ± 1 kcal/mol
2. Br.O=C=C1CCC1=O; barrier 17 ± 1 kcal/mol; reaction energy 22 ± 1 kcal/mol
3. C=C(O)C(=C)C(=O)Br; barrier 43 ± 1 kcal/mol; reaction energy 4 ± 1 kcal/mol
4. Br.O=C=C1CC=C1O; barrier 48 ± 1 kcal/mol; reaction energy 44 ± 1 kcal/mol
5. CCC(=C=O)C(=O)Br; barrier 80 ± 1 kcal/mol; reaction energy -9 ± 1 kcal/mol

---

**C=C1COC(=C)C(C)(N)O1**
1. C/C(N)=C1\CCC(=O)CO1; barrier 31 ± 1 kcal/mol; reaction energy -18 ± 1 kcal/mol
2. C=C(OCC(C)=O)C(C)=N; barrier 32 ± 1 kcal/mol; reaction energy -4 ± 1 kcal/mol
3. C/C(N)=C1/CCC(=O)CO1; barrier 33 ± 1 kcal/mol; reaction energy -17 ± 1 kcal/mol
4. C=C(O)COC(=C)C(C)=N; barrier 41 ± 1 kcal/mol; reaction energy 3 ± 1 kcal/mol
5. C=C1CCC(=O)C(C)(N)O1; barrier 41 ± 1 kcal/mol; reaction energy -22 ± 1 kcal/mol
6. C=C=COC(=C)C(C)(N)O; barrier 91 ± 1 kcal/mol; reaction energy 25 ± 1 kcal/mol

---

**NCC1CCOC1=S**
1. C=N.SC1=CCCO1; barrier 48 ± 1 kcal/mol; reaction energy 39 ± 1 kcal/mol
2. [NH3+]CC1=C([S-])OCC1; barrier 48 ± 1 kcal/mol; reaction energy 25 ± 1 kcal/mol
3. NCC1=C(S)OCC1; barrier 65 ± 1 kcal/mol; reaction energy 15 ± 1 kcal/mol
4. C=CC(CN)C(=O)S; barrier 65 ± 2 kcal/mol; reaction energy 9 ± 1 kcal/mol
5. NCC(C=S)CC=O; barrier 83 ± 1 kcal/mol; reaction energy 17 ± 1 kcal/mol

---

**CC(O)(F)OCP**
1. CC(=O)OCP.F; barrier 30 ± 1 kcal/mol; reaction energy -2 ± 1 kcal/mol
2. CC(=O)F.OCP; barrier 43 ± 1 kcal/mol; reaction energy 7 ± 1 kcal/mol
3. C=P.CC(O)(O)F; barrier 57 ± 1 kcal/mol; reaction energy 12 ± 1 kcal/mol
4. C=O.CC(=O)F.P; barrier 62 ± 1 kcal/mol; reaction energy 25 ± 1 kcal/mol

---

**CCSC1[S+]=CC=[B-]1COC**
1. CCSC1SC=CCB1OC; barrier 46 ± 1 kcal/mol; reaction energy -36 ± 1 kcal/mol
2. CCSC1C[B-](OC)=CC=[S+]1; barrier 85 ± 1 kcal/mol; reaction energy -39 ± 1 kcal/mol

---

**C=COC1(N)CCCO1**
1. CC=O.N=C1CCCO1; barrier 26 ± 1 kcal/mol; reaction energy 0 ± 1 kcal/mol
2. CC=O.NC1=CCCO1; barrier 39 ± 1 kcal/mol; reaction energy 11 ± 1 kcal/mol
3. C=CO.N=C1CCCO1; barrier 40 ± 1 kcal/mol; reaction energy 9 ± 1 kcal/mol
4. C=COC(=N)CCCO; barrier 50 ± 1 kcal/mol; reaction energy 6 ± 1 kcal/mol

---

**CC(=O)[SH+]Cc1ccco1**
1. C/C(O)=[S+]\Cc1ccco1; barrier 29 ± 1 kcal/mol; reaction energy -10 ± 1 kcal/mol
2. CC(=O)[SH+]C=C=C/C=C\O; barrier 90 ± 1 kcal/mol; reaction energy 37 ± 1 kcal/mol

---

**C/C=C(\F)SC(C)O**
1. CC=O.CCC(F)=S; barrier 30 ± 1 kcal/mol; reaction energy 6 ± 1 kcal/mol
2. C=CO.CCC(F)=S; barrier 43 ± 1 kcal/mol; reaction energy 15 ± 1 kcal/mol
3. C/C=C(\F)S.CC=O; barrier 47 ± 1 kcal/mol; reaction energy 17 ± 1 kcal/mol
4. C/C=C(\F)S.C=CO; barrier 58 ± 1 kcal/mol; reaction energy 26 ± 1 kcal/mol
5. C=CS/C(F)=C/C.O; barrier 76 ± 1 kcal/mol; reaction energy 17 ± 1 kcal/mol

---

**C=C1C[C@@H](C)C[C@H]1CC**
1. C=C.CC1=CCC(C)C1; barrier 59 ± 1 kcal/mol; reaction energy 24 ± 1 kcal/mol
2. C=CCC(CC)C(=C)C; barrier 68 ± 1 kcal/mol; reaction energy 17 ± 1 kcal/mol
3. CC[C@@H]1[C@H]2[C@H](C)C[C@]21C; barrier 88 ± 2 kcal/mol; reaction energy 26 ± 1 kcal/mol

---

**C=CC1CC=CSO1**
1. C=CC=O.C=CC=S; barrier 38 ± 1 kcal/mol; reaction energy 12 ± 1 kcal/mol
2. C=CC(=O)CCC=S; barrier 61 ± 1 kcal/mol; reaction energy -12 ± 1 kcal/mol
3. C1=CC2CC[S+]([CH-]1)O2; barrier 70 ± 1 kcal/mol; reaction energy 15 ± 1 kcal/mol

---

**C=C([C@@H](C)[C@@H](C)C=N)[C@@H](C)[SiH3]**
1. C/C=C\NC/C(=C\C)C(C)[SiH3]; barrier 54 ± 1 kcal/mol; reaction energy 7 ± 1 kcal/mol
2. CC1=CNC[C@@H]([C@@H](C)[SiH3])[C@H]1C; barrier 69 ± 1 kcal/mol; reaction energy -13 ± 1 kcal/mol
3. C#N.C=C([C@@H](C)[SiH3])[C@@H](C)CC; barrier 106 ± 2 kcal/mol; reaction energy 9 ± 1 kcal/mol